Calculated relative energies of isomers, kcal/mol (gas phase, electronic energies; best shapes found; machine-learned potential)

| isomer | energy |
|---|---|
| C#CCC(=O)CC=C | 0.0 |
| C#CC(=O)CCC=C | 2.4 ± 0.3 |
| C#CC(O)/C=C\C=C | 15.1 ± 0.3 |
| C#C[C@@H]1O[C@H]1CC=C | 25.9 ± 0.3 |
| C1=CCCCC2OC=12 | 33.9 ± 0.3 |

| isomer | energy |
|---|---|
| C=NOC(C)C(=C)C(C)=S | 0.0 |
| C=C1SCNOC(C)C1=C | 1.5 ± 0.7 |
| C=NO[C@@H](C)[C@@]1(C)SC1=C | 8.2 ± 0.7 |
| C/C=C(/CCN=O)C(C)=S | 10.2 ± 0.7 |
| [CH]NOC(C)C(=C)C(C)=S | 45.7 ± 0.7 |

| isomer | energy |
|---|---|
| CC(C)CC(=O)c1ccc(Cl)cc1 | 0.0 |
| CC(C)=CC(O)c1ccc(Cl)cc1 | 15.9 ± 0.9 |
| CC(C)[C@@H]1O[C@H]1c1ccc(Cl)cc1 | 24.4 ± 0.9 |
| CC(C)C(=O)/C=C1/C=CC(Cl)=CC1 | 27.6 ± 0.9 |

| isomer | energy |
|---|---|
| C1=CSCCO1 | 0.0 |
| CC1OC=CS1 | 0.2 ± 0.4 |
| C=CSCC=O | 5.0 ± 0.4 |
| C=CO/C=C\S | 19.2 ± 0.4 |
| C[C@@H]1O[C@H]1C=S | 20.4 ± 0.5 |
| C=COCC=S | 21.7 ± 0.4 |
| CC1OC[C]S1 | 39.6 ± 0.4 |

| isomer | energy |
|---|---|
| CC(=O)C1CO1 | 0.0 |
| O=CCC1CO1 | 6.4 ± 0.2 |
| C1O[C@@H]1[C@@H]1CO1 | 28.3 ± 0.2 |

| isomer | energy |
|---|---|
| N#CCCC(=O)CC#N | 0.0 |
| N#C/C=C\C(O)CC#N | 13.3 ± 0.6 |
| N#CC[C@@H]1O[C@@H]1CC#N | 26.3 ± 0.6 |

| isomer | energy |
|---|---|
| N[Si](N)(O)C=C=O | 0.0 |
| N[Si](N)(O)C#CO | 32.0 ± 0.5 |
| N[Si](N)([OH2+])C#C[O-] | 54.4 ± 0.5 |
| N[Si](N)=C=C(O)O | 78.8 ± 0.5 |

| isomer | energy |
|---|---|
| CC1(Cl)CC=CC1 | 0.0 |
| C=C/C=C(\C)CCl | 15.1 ± 0.5 |
| C=C/C=C(/C)CCl | 15.6 ± 0.5 |
| CC1(CCl)C=CC1 | 25.8 ± 0.5 |
| ClC[C@@]12CC[C@@H]1C2 | 30.6 ± 0.5 |

| isomer | energy |
|---|---|
| CC(C)CC(=O)c1ccccc1 | 0.0 |
| CC(C)C(=O)Cc1ccccc1 | 1.5 ± 0.5 |
| CC(C)[C@@H]1O[C@@H]1c1ccccc1 | 24.9 ± 0.5 |

| isomer | energy |
|---|---|
| NC1=NC(=O)C(F)=C1Cl | 0.0 |
| N[C]/C(Cl)=C(/F)N=C=O | 38.7 ± 0.7 |
| NC1=C(Cl)C(C(=O)F)=N1 | 44.5 ± 0.7 |
| NC1=C(Cl)C2(F)C(=O)N12 | 64.0 ± 0.7 |